Computed reactions, easiest found (gas phase, no zero-point energy; products apart; closed-shell steps only; ±0.02 eV)

**C#C/C(C)=C(\C)OCC**
* C#C/C(C)=C(\C)O.C=C, Ea = 2.89 eV; ΔE = 0.68 eV

**C=NC(NC)=C(C)C**
* C=C(C)/C(=N\C)NC, Ea = 1.36 eV; ΔE = -0.43 eV
* CNC1=NCCC1C, Ea = 3.13 eV; ΔE = -1.35 eV